Isomers, calculated energies in kJ/mol (gas phase, electronic energies; best shapes found; ±1.7 kJ/mol)

isomer,energy
C[C@@]1(O)C(=O)CCC[C@@H]1O,0
C[C@@]1(O)C(O)=CCC[C@@H]1O,47
C[C@]1(O)[C@@H]2CCC[C@@]1(O)O2,90